Calculated relative energies of isomers, kcal/mol (electronic energies, gas phase; best shapes found; machine-learned potential, ±0.5 kcal/mol)

isomer,energy
CC(C)C1CC=CC=CO1,0
C=C(C=O)[C@H]1C[C@@H]1C(C)C,9
C=C(C=O)[C@@H]1C[C@@H]1C(C)C,10
CC(C)C(=O)CCC1=CC1,33
CC(C)[C@H]1CC=C2C[C@@H]2O1,38